Easiest computed reactions found for OCCc1ccco1, by partner (gas phase, no zero-point energy; relative to separate molecules)

| partner | products | barrier (kJ/mol) | reaction energy (kJ/mol) |
|---|---|---|---|
| hydrogen bromide | OCCC1(Br)C=CCO1 | 65 ± 3 | -14 ± 3 |
| cyclopentadiene | OCC[C@]12C=C[C@H](O1)[C@H]1C=CC[C@H]12 | 100 ± 3 | -48 ± 2 |
| hydrogen cyanide | OCC[C@]12C=C[C@H](C=N1)O2 | 122 ± 3 | 50 ± 3 |
| furan | OCC[C@]12OC=C[C@H]1[C@H]1C=C[C@@H]2O1 | 136 ± 2 | 9 ± 2 |
| hydroxyborane | OB[C@H]1C=C[C@H](CCO)O1 | 141 ± 3 | -48 ± 3 |
| N,N-dimethylvinylamine | CC(OCCc1ccco1)N(C)C | 141 ± 4 | -68 ± 4 |
| formic acid | O=COC1(CCO)CC=CO1 | 144 ± 2 | 6 ± 2 |
| nitric acid | OCC[C@]12OC=C[C@H]1ON(O)O2 | 154 ± 4 | 10 ± 4 |
| pyrrole | OCC[C@]12C=C[C@H](O1)[C@H]1NC=C[C@H]12 | 157 ± 4 | 47 ± 4 |
| imidazole | OCC[C@]12OC=C[C@H]1[C@H]1N=C[C@@H]2N1 | 166 ± 4 | 42 ± 4 |
| 1,3-butadiene | C=C[C@H](C)[C@@H]1C=CO/C1=C/CO | 180 ± 2 | -13 ± 2 |
| 1-methoxybutadiene | C=CCC(OC)OCCc1ccco1 | 208 ± 2 | -63 ± 2 |